Retro-[2+2] cycloaddition: 12 computed examples (gas phase, electronic energies; products apart; closed-shell steps only)

(reaction energy, barrier; kJ/mol)
- C/C(Cl)=C\C1(O)NCO1 → C/C(Cl)=C\C(=N)O.C=O: -5 ± 3, 142 ± 3
- C=CC1OCN1/N=C/C → C=CC=O.C=N/N=C/C: -19 ± 3, 188 ± 3
- C=CC1OCN1/N=C/C → C=C/C=N\N=C\C.C=O: -5 ± 3, 188 ± 3
- NOCC1CC(=O)C1 → C=C=O.C=CCON: 110 ± 2, 208 ± 2
- C[C@@]1(CF)N=C[C@@H]1F → C#N.C/C(=C/F)CF: 4 ± 2, 219 ± 9
- O=C1SNC1(Cl)CO → N=C(Cl)CO.O=C=S: -101 ± 2, 228 ± 9
- CCS[C@@H]1OC[C@@]1(C)CC → C=O.CCS/C=C(\C)CC: 44 ± 3, 230 ± 3
- CCS[C@@H]1OC[C@@]1(C)CC → C=C(C)CC.CCSC=O: -12 ± 3, 270 ± 3
- C[C@@H]1C[C@H](N)[C@@]1(C)S → C/C(S)=C\N.C=CC: 84 ± 2, 272 ± 9
- CC[C@@H]1O[C@](C)(F)[C@@H]1C → C/C=C(/C)F.CCC=O: 69 ± 3, 273 ± 3
- CC1[C@@](C)(O)S[C@]1(C)O → C/C=C(\C)O.CC(O)=S: 57 ± 3, 292 ± 9
- CN[C@@]1(C)CC[C@@H]1F → C=C(C)NC.C=CF: 79 ± 2, 302 ± 9